Loss of acetone, calculated barrier and reaction energy (electronic energies, gas phase; products apart; closed-shell steps only; from a machine-learned potential)

barrier, reaction energy in eV
- CC#CN(CC)C(C)(C)O → CC(C)=O.CC=C=NCC: 1.57 ± 0.03, -0.06 ± 0.03
- CC#CN(CC)C(C)(C)O → CC#CNCC.CC(C)=O: 1.90 ± 0.03, 0.48 ± 0.03
- CC1=CC1OC(C)C → CC(C)=O.CC1C=C1: 1.96 ± 0.01, 0.37 ± 0.01
- CC/N=C\N(CC)OC(C)C → CC(C)=O.CC/N=C/NCC: 1.70 ± 0.03, -1.56 ± 0.03
- CCNC(CO)C(C)(C)O → CC(C)=O.CCNCCO: 3.76 ± 0.03, 0.53 ± 0.03
- C/C=C(\CC)OC(C)(C)Cl → C/C=C(/Cl)CC.CC(C)=O: 2.92 ± 0.03, 0.20 ± 0.03